Easiest reactions found, calculated (gas phase, electronic energies; reactants and products apart; from a machine-learned potential, ±0.8 kcal/mol)

BO.CC(C)(C)CS(=O)(=O)Cl

| product | reaction energy (kcal/mol) | barrier (kcal/mol) | kind |
|---|---|---|---|
| CC(C)(C)CS(=O)OBO.Cl | -39.2 | 30.7 |  |
| BOS(=O)(=O)CC(C)(C)C.Cl | -2.0 | 43.4 |  |
| CC(C)(C)C(BO)S(=O)(=O)Cl.[H][H] | 1.4 | 47.4 |  |
| BOS(=O)(O)(Cl)CC(C)(C)C | 40.9 | 49.0 | addition |

BO.O=S(=O)(Cl)CCCl

| product | reaction energy (kcal/mol) | barrier (kcal/mol) | kind |
|---|---|---|---|
| O=[SH](Cl)(CCCl)OBO | 7.0 | 24.5 | addition |
| BOS(=O)(=O)CCCl.Cl | -1.7 | 47.8 |  |
| BOS(=O)(O)(Cl)CCCl | 40.4 | 48.1 | addition |